Computed reactions and their energies (gas phase, electronic energies; relative to separate molecules; products apart, ions in contact; closed-shell steps only; machine-learned potential)

reactant: C/C=C/CCC(C)(C)O
product: CCC1CCC(C)(C)O1
reaction energy: -11.0 ± 0.4 kcal/mol

reactant: C/C=C/CCC(C)(C)O
product: CC1CCCC(C)(C)O1
reaction energy: -13.5 ± 0.4 kcal/mol

reactant: C/C=C/CCC(C)(C)O
product: C=C(C)CC/C=C/C.O
reaction energy: 16.1 ± 0.4 kcal/mol

reactant: C/C=C/CCC(C)(C)O
product: C/C=C/CC=C(C)C.O
reaction energy: 15.3 ± 0.4 kcal/mol

reactant: C/C=C/CCC(C)(C)O
product: C/C=C/CC.CC(C)=O
reaction energy: 10.6 ± 0.4 kcal/mol

reactant: C/C=C/CCC(C)(C)O
product: C.C/C=C/CCC(C)=O
reaction energy: 8.2 ± 0.4 kcal/mol

reactant: C/C=C/CCC(C)(C)O
product: CC[C@H]1CC[C@@](C)(O)C1
reaction energy: -13.7 ± 0.4 kcal/mol

reactant: C/C=C/CCC(C)(C)O
product: C/C=C/CC(C)(C)CO
reaction energy: 4.7 ± 0.4 kcal/mol


reactant: C=C(S)CC=N.N=C=CCCO
product: C[C@](S)(CC=N)[C@@H](C#N)CCO
reaction energy: -47.1 ± 0.8 kcal/mol

reactant: C=C(S)CC=N.N=C=CCCO
product: N=CCC(=S)CC(=N)CCCO
reaction energy: -34.2 ± 0.8 kcal/mol


reactant: C#C/C=C(\Cl)[SiH2]C(=C)C
product: C[C@]12CC=C=C[C@@]1(Cl)[SiH2]2
reaction energy: 25.1 ± 0.7 kcal/mol


reactant: CC(N)N1CNC1
product: C=N.C=NC(C)N
reaction energy: 6.0 ± 0.5 kcal/mol

reactant: CC(N)N1CNC1
product: C1NCN1.CC=N
reaction energy: 21.0 ± 0.5 kcal/mol

reactant: CC(N)N1CNC1
product: C.N=CN1CNC1
reaction energy: 11.6 ± 0.5 kcal/mol


reactant: C/C(P)=C/NN.CC(N)(Br)C=O
product: CC(=P)[C@H](NN)OC[C@](C)(N)Br
reaction energy: -8.4 ± 0.8 kcal/mol

reactant: C/C(P)=C/NN.CC(N)(Br)C=O
product: CC(=P)[C@H](NN)[C@H](O)[C@](C)(N)Br
reaction energy: -14.3 ± 0.8 kcal/mol

reactant: C/C(P)=C/NN.CC(N)(Br)C=O
product: CC(/C=[NH+]/N)=[PH]=C[O-].CC(N)Br
reaction energy: 2.2 ± 0.8 kcal/mol


reactant: COC1([O-])C=CC(=O)C=C1SC
product: COC1(SC)C=C([O-])C=CC1=O
reaction energy: -0.6 ± 0.8 kcal/mol

reactant: COC1([O-])C=CC(=O)C=C1SC
product: CO/C([O-])=C\C=C(\[O-])C=C=[S+]C
reaction energy: 21.4 ± 0.8 kcal/mol

reactant: COC1([O-])C=CC(=O)C=C1SC
product: C=[S+]c1cc([O-])ccc1[O-].CO
reaction energy: 16.9 ± 2.2 kcal/mol

reactant: COC1([O-])C=CC(=O)C=C1SC
product: COC.O=C1C=CC(=O)C([S-])=C1
reaction energy: -10.0 ± 0.8 kcal/mol


reactant: C1=NC23C=[PH]2N3S1.CS/N=C(/C)N
product: CS/N=C(/C)NC1N=C2CPN2S1
reaction energy: -22.9 ± 1.0 kcal/mol


reactant: CB1C=C(C)CNC1
product: C=[N+]1CC(C)=C[BH-]1C
reaction energy: 6.9 ± 0.6 kcal/mol